Calculated relative energies of isomers, kJ/mol (gas phase, electronic energies; best shapes found; machine-learned potential, ±2 kJ/mol)

| isomer | energy |
|---|---|
| NC1CC(=O)CC1=O | 0 |
| NC1C=C(O)CC1=O | 35 |
| C=C(O)CC(=O)C=N | 89 |
| O=C1C[C@]2(O)C[C@H]1N2 | 96 |

---

| isomer | energy |
|---|---|
| C=CC(N)(CNC)SC | 0 |
| CS[C@]1(N)CN(C)[C@@H]1C | 16 |
| C=[C-]C([NH3+])(CNC)SC | 265 |

---

| isomer | energy |
|---|---|
| C1C[C@H]2C[C@@H]3CC2=C1CS3 | 0 |
| C=C1CC2CC1=C(C)CS2 | 68 |
| C=C1CSC2CC(C)=C1C2 | 80 |
| CC1=C2[C@H]3[C@@H](C1)SC[C@@]23C | 143 |

---

| isomer | energy |
|---|---|
| C=C=C(C)[Si](C)(C)F | 0 |
| C=C=C(C)C[SiH](C)F | 57 |
| C=C=C(C)[SiH](F)CC | 63 |
| CC1=C(C)[Si]1(C)CF | 270 |
| C=C=C(C)[SiH](C)CF | 271 |